Isomers, calculated energies in kcal/mol (electronic energies, gas phase; best shapes found; ±0.5 kcal/mol)

CC/C(C)=N/SCl < C/C=C(/C)NSCl < C/C(=[NH+]\[S-])C(C)Cl
0.0, 0.8, 3.5

C=C(Cl)C/C(C)=C\F < C=C(C)/C=C(/Cl)CF < CC1=CC(Cl)(CF)C1
0.0, 2.3, 4.4

C=C=C(C)CCC=O < C#CC1(C)CCCO1 < C#C/C(C)=C\CCO < C#CC(=C)CCCO < CC1=C=COCCC1
0.0, 3.3, 9.7, 13.3, 14.5

Fn1nccn1 < Fn1ccnn1 < [N-]=[N+]=C/C=N/F
0.0, 5.7, 11.2

O=C(Cl)OC/C(O)=N\Cl < O=C(Cl)O/N=C(/O)CCl < O=C1COC(Cl)(Cl)ON1 < OC1=NOC(Cl)(Cl)OC1 < O/N=C1\COC(Cl)(Cl)O1 < COC(Cl)(Cl)ON=C=O
0.0, 9.0, 21.4, 25.2, 27.6, 40.9

Cn1nccn1 < Cn1ccnn1 < CC1C=NN=N1 < C/N=C\C=[N+]=[N-]
0.0, 4.8, 24.3, 31.6